Isomers, calculated energies in kcal/mol (gas phase, no zero-point energy; best shapes found; ±0.6 kcal/mol)

| isomer | energy |
|---|---|
| N=C(F)CNCCS | 0.0 |
| FC1CNCCSN1 | 1.9 |
| FCC1NCCSN1 | 6.2 |
| NC(F)CNCC=S | 7.5 |
| C=CSNC(F)CN | 11.3 |
| CNCCS/N=C/F | 17.4 |

| isomer | energy |
|---|---|
| C=C(C=O)C(N)CCl | 0.0 |
| NCC1=CCOC1Cl | 1.3 |
| C/C(=C\Cl)C(N)C=O | 2.8 |
| C/C(=C/Cl)C(N)C=O | 2.9 |
| C=C1[C@@H](N)CO[C@@H]1Cl | 3.7 |
| C=C(N)C(=C)C(O)Cl | 5.0 |
| C[C@]12N[C@H]1CO[C@@H]2Cl | 7.2 |
| C[C@]12[C@H](O[C@@H]1Cl)[C@@H]2N | 32.6 |

| isomer | energy |
|---|---|
| NCC1(F)C=COP1 | 0.0 |
| NC[C@@]1(F)P[C@@H]1C=O | 16.4 |
| N/C=C(\F)P/C=C/O | 16.8 |
| NCC(F)(P)C=C=O | 18.0 |

| isomer | energy |
|---|---|
| O=C1CCC2CN2C1=O | 0.0 |
| C=CCN1CC(=O)C1=O | 4.7 |
| C=CCOC1=NCC1=O | 25.1 |
| C=CCN1C=C(O)C1=O | 30.1 |
| O=C1C2=CN1CCCO2 | 62.1 |

| isomer | energy |
|---|---|
| CC1=NOC=C(SBr)C1Cl | 0.0 |
| CC1=NO[C@@H]2S[C@]2(Br)[C@@H]1Cl | 8.4 |
| C[C@@]1(Br)C(Cl)=C(S)[C@H]2ON21 | 17.3 |
| C[C@@]1(Br)[C@@H](Cl)C(=S)[C@H]2ON21 | 18.8 |
| C=C(Br)N1OC1/C(S)=C/Cl | 42.2 |

| isomer | energy |
|---|---|
| C=C([O-])C(O)Cc1ccccc1 | 0.0 |
| CC(=O)C([O-])Cc1ccccc1 | 6.5 |
| C/C([O-])=C(\O)Cc1ccccc1 | 10.3 |
| CC(=O)C(O)[CH-]c1ccccc1 | 14.3 |
| COC([C-]=O)Cc1ccccc1 | 48.9 |